Isomers by computed energy, kJ/mol (electronic energies, gas phase; best shapes found)

| isomer | energy |
|---|---|
| O=C/C(S)=C\NO | 0 |
| O=CC(=S)CNO | 32 ± 2 |
| O/C=C1/CNOS1 | 70 ± 2 |

| isomer | energy |
|---|---|
| CC(=C=S)[C@H]1OCC[C@H](C)O1 | 0 |
| CSC=C=COCCC(C)=O | 57 ± 3 |
| CSC#C[C@H]1OCC[C@H](C)O1 | 64 ± 3 |
| C=C[C@H](C)O[C@H](O)C#CSC | 117 ± 3 |
| CS[C]/C=C1\OCCC(C)O1 | 138 ± 3 |

| isomer | energy |
|---|---|
| C[C@H]1CO[C@@H]2CCN12 | 0 |
| C=C(C)N1CCC1O | 2 ± 2 |
| C=COCC(C)N=C | 44 ± 2 |
| CC(CO)N1C=CC1 | 77 ± 2 |
| CC1COC2[CH-]C[NH+]12 | 260 ± 2 |

| isomer | energy |
|---|---|
| O=COc1cc(O)no1 | 0 |
| O=COc1cc(=O)[nH]o1 | 17 ± 3 |
| O=C=C/C(O)=N\OC=O | 58 ± 3 |

| isomer | energy |
|---|---|
| C#C[C@]12COC(=O)[C@]13C[C@]23N | 0 |
| C#C[C@]12CO[C@H](O)C1=CC2=N | 50 ± 3 |
| C#CC12COC(O)=C1C=C2N | 74 ± 3 |

| isomer | energy |
|---|---|
| C[C@]12COC(=O)[C@@]1(C)C2 | 0 |
| C=C1[C@@H]2OC[C@@]1(C)CO2 | 110 ± 9 |
| C[C@H]1C2=[O+][CH-][C@@]1(C)CO2 | 404 ± 9 |
| CC1=C2OCC1(C)CO2 | 429 ± 9 |